Lowest calculated barriers found (gas phase, electronic energies; products apart; from a machine-learned potential, ±2 kJ/mol)

CC1(N2CC2)OCO1

| product | barrier (kJ/mol) | reaction energy (kJ/mol) |
|---|---|---|
| C=O.CC(=O)N1CC1 | 145 | -18 |